[3,3] sigmatropic shift, calculated barrier and reaction energy (gas phase, electronic energies; closed-shell steps only)

(barrier, reaction energy; kcal/mol)
- C=C=C1CC=NCO1 → C=NC1CC(=O)C1=C: 41.9 ± 0.6, -11.2 ± 0.6
- CC(=O)Oc1ccccn1 → CC(=O)OC1C=CC=C=N1: 99.0 ± 0.7, 73.6 ± 0.7
- N#CC1=C[C@@H]2C=NO[C@H]1O2 → N#CC1=CO[C@H]2[C@@H](N=O)[C@@H]12: 36.5 ± 0.7, 24.3 ± 0.7
- CN(C)c1cccnc1C(=O)N=[N+]=[N-] → CN(C)C1(N=[N+]=[N-])C=CC=NC1=C=O: 52.5 ± 1.0, 41.6 ± 1.0
- N#Cc1cccnc1C(=O)N=[N+]=[N-] → N#CC1(N=[N+]=[N-])C=CC=NC1=C=O: 59.3 ± 0.9, 50.8 ± 0.9
- C=C[C@@]12C[C@@H]1N[C@@H]2N=S → C1=N/SC/C=C2\CC2N/1: 18.9 ± 2.1, -8.1 ± 2.1